Computed reactions, easiest found (gas phase, no zero-point energy; relative to separate molecules; ±3 kJ/mol)

CCO/C=N/O.NC#CC=S

| product | barrier (kJ/mol) | reaction energy (kJ/mol) |
|---|---|---|
| CCO/C=N/O/C(N)=C/C=S | 184 | -219 |
| CCO/C=N/OSCC#CN | 220 | -5 |